Calculated start, saddle point and product (electronic energies, gas phase; ±0.8 kcal/mol)

N#C/C=C/CC(=O)O → C=CCC#N.O=C=O (loss of carbon dioxide)

Reactant (Å):
C -0.2 0.6 -0.2
C -1.5 0.3 -0.1
C -2.5 0.6 -1.1
N -3.3 0.8 -1.9
C 0.8 0.3 0.8
C 1.8 -0.7 0.3
O 3.0 -0.7 0.6
O 1.4 -1.7 -0.5
H 0.1 1.2 -1.1
H -1.9 -0.3 0.7
H 0.3 -0.1 1.7
H 1.4 1.2 1.1
H 0.4 -1.6 -0.7

Transition state (Å), 42.4 kcal/mol above it:
C -0.2 0.9 -0.0
C -1.2 -0.1 -0.3
C -2.1 0.1 -1.4
N -2.8 0.2 -2.3
C 0.8 0.6 0.9
C 1.7 -0.8 0.2
O 2.8 -0.8 0.5
O 0.9 -1.6 -0.4
H 0.0 1.6 -0.8
H -1.7 -0.6 0.6
H 0.5 0.1 1.8
H 1.6 1.3 1.1
H -0.3 -1.0 -0.5

Product (Å), at -10.8 kcal/mol:
C -0.1 0.7 -0.1
C -1.2 -0.3 -0.4
C -2.3 0.4 -1.1
N -3.2 0.9 -1.7
C 0.4 1.0 1.1
C 2.4 -1.5 0.0
O 3.3 -0.8 0.5
O 1.6 -2.1 -0.5
H 0.3 1.2 -1.0
H -1.6 -0.6 0.6
H -0.0 0.5 2.0
H 1.2 1.7 1.2
H -0.9 -1.1 -0.9

Changing bonds at start, saddle and product (Å; atoms numbered as listed): C5-C6 1.52, 1.83, 3.36; O8-H13 0.96, 1.33, 2.68; C2-H13 2.73, 1.31, 1.09


C/N=C1\CCOCC1(C)SC → C=S.CNC1=C(C)COCC1

Reactant (Å):
C 0.2 1.5 -2.4
N 0.0 0.3 -1.6
C -0.0 0.4 -0.3
C 0.1 1.7 0.5
C -1.1 1.9 1.3
O -1.7 0.7 1.7
C -0.8 -0.3 1.9
C -0.2 -0.8 0.6
C -1.1 -1.9 -0.1
S 1.5 -1.4 1.0
C 2.0 -2.2 -0.6
H 0.3 1.1 -3.4
H -0.6 2.1 -2.3
H 1.1 2.0 -2.1
H 0.3 2.6 -0.2
H 1.0 1.6 1.1
H -0.9 2.4 2.3
H -1.9 2.5 0.8
H -1.3 -1.2 2.4
H 0.0 0.0 2.6
H -0.7 -2.1 -1.1
H -1.1 -2.8 0.5
H -2.1 -1.5 -0.2
H 1.5 -3.1 -0.8
H 1.8 -1.4 -1.4
H 3.1 -2.3 -0.5

Transition state (Å), 39.0 kcal/mol above it:
C 0.8 1.1 -2.3
N 0.2 0.1 -1.5
C -0.1 0.3 -0.2
C -0.0 1.7 0.5
C -1.2 1.9 1.4
O -1.8 0.7 1.9
C -0.9 -0.4 2.0
C -0.4 -0.8 0.6
C -1.2 -1.9 -0.0
S 1.5 -1.4 0.8
C 2.0 -1.8 -0.7
H 1.1 0.7 -3.2
H 0.1 1.9 -2.5
H 1.7 1.6 -1.8
H 0.1 2.5 -0.2
H 0.9 1.6 1.1
H -0.9 2.5 2.2
H -2.0 2.4 0.8
H -1.4 -1.2 2.5
H -0.0 -0.1 2.6
H -0.8 -2.3 -0.9
H -1.2 -2.8 0.7
H -2.2 -1.6 -0.2
H 1.8 -2.8 -1.1
H 0.8 -0.8 -1.5
H 2.8 -1.3 -1.1

Product (Å), at 29.8 kcal/mol:
C 1.1 1.1 -2.1
N -0.0 0.4 -1.5
C -0.3 0.4 -0.2
C -0.1 1.7 0.6
C -1.4 1.9 1.4
O -1.9 0.9 2.2
C -1.1 -0.4 2.0
C -0.8 -0.7 0.5
C -1.1 -2.0 -0.1
S 2.2 -1.2 0.7
C 2.5 -1.9 -0.7
H 1.3 0.8 -3.1
H 0.8 2.2 -2.1
H 2.0 1.0 -1.5
H 0.0 2.5 -0.1
H 0.7 1.6 1.3
H -1.3 2.8 2.0
H -2.2 2.2 0.6
H -1.8 -1.1 2.4
H -0.2 -0.3 2.6
H -0.4 -2.3 -0.8
H -1.2 -2.8 0.7
H -2.1 -2.0 -0.6
H 2.3 -3.0 -0.9
H -0.1 -0.6 -1.9
H 2.9 -1.4 -1.6

Bond lengths, start to saddle to product (Å; atoms in order): C8-S10 1.83, 2.05, 3.04; C11-H25 1.09, 1.75, 3.10; N2-H25 2.50, 1.09, 1.01


C=C=C1C/C(=C\C)SN(N)N1 → C=CC(=N)C/C(=C\C)SN=N

Reactant (Å):
C 0.2 2.8 1.8
C 0.6 1.7 1.2
C 1.0 0.6 0.7
C 0.3 -0.7 0.9
C -0.1 -1.3 -0.5
C -1.3 -1.8 -0.8
C -2.5 -1.9 0.1
S 1.3 -1.4 -1.6
N 1.9 0.2 -1.5
N 1.1 1.1 -2.2
N 2.2 0.7 -0.2
H 0.6 3.1 2.8
H -0.5 3.5 1.3
H -0.6 -0.5 1.5
H 1.0 -1.4 1.4
H -1.4 -2.1 -1.8
H -2.8 -2.9 0.1
H -3.3 -1.3 -0.4
H -2.3 -1.5 1.1
H 0.3 1.4 -1.6
H 1.7 1.9 -2.3
H 2.9 0.0 0.2

Transition state (Å), 23.4 kcal/mol above it:
C -0.0 2.8 1.1
C 0.5 1.7 0.6
C 1.3 0.5 0.8
C 0.4 -0.7 0.9
C -0.1 -1.2 -0.4
C -1.3 -1.6 -0.7
C -2.4 -1.8 0.2
S 1.2 -1.3 -1.7
N 1.9 0.2 -1.8
N 1.0 1.2 -1.9
N 2.5 0.5 0.4
H 0.1 3.1 2.1
H -0.6 3.5 0.4
H -0.4 -0.6 1.6
H 1.1 -1.5 1.4
H -1.5 -1.9 -1.8
H -2.6 -2.9 0.3
H -3.3 -1.3 -0.2
H -2.2 -1.4 1.2
H 0.4 1.4 -1.0
H 1.6 2.1 -2.0
H 2.9 -0.4 0.4

Product (Å), at -32.2 kcal/mol:
C 0.3 2.8 1.3
C 0.1 1.5 0.9
C 1.0 0.4 1.0
C 0.5 -1.0 0.9
C 0.1 -1.3 -0.5
C -1.2 -1.5 -1.0
C -2.4 -1.3 -0.3
S 1.4 -1.6 -1.6
N 1.8 -0.1 -2.3
N 1.1 0.8 -2.0
N 2.3 0.7 1.2
H 1.3 3.0 1.8
H -0.4 3.5 1.2
H -0.4 -1.0 1.5
H 1.2 -1.7 1.2
H -1.2 -1.8 -2.1
H -3.0 -2.2 -0.3
H -3.0 -0.6 -0.8
H -2.3 -1.0 0.8
H -0.9 1.3 0.4
H 1.5 1.6 -2.5
H 2.8 -0.2 1.3

Bond lengths, start to saddle to product (Å; atoms in order): N9-N11 1.45, 2.28, 3.65; N10-H20 1.02, 1.12, 3.16; C2-H20 2.90, 1.65, 1.08